Lowest calculated barriers found (gas phase, electronic energies; reactants and products apart; closed-shell steps only)

Reactant: NC(=O)CC(=O)F.[SiH4]
Product: C=C(N)O[SiH3].O=CF
Barrier: 35.4 ± 0.6 kcal/mol
Reaction energy: 0.6 ± 0.6 kcal/mol

Reactant: NC(=O)CC(=O)F.[SiH4]
Product: NC(CC(=O)F)O[SiH3]
Barrier: 36.7 ± 0.6 kcal/mol
Reaction energy: -23.8 ± 0.6 kcal/mol

Reactant: NC(=O)CC(=O)F.[SiH4]
Product: F[SiH3].NC(=O)CC=O
Barrier: 39.0 ± 0.6 kcal/mol
Reaction energy: -30.7 ± 0.6 kcal/mol

Reactant: NC(=O)CC(=O)F.[SiH4]
Product: NC(=O)CC(F)O[SiH3]
Barrier: 41.0 ± 0.6 kcal/mol
Reaction energy: -31.3 ± 0.6 kcal/mol

* * *

Reactant: C=C=C(CC)SC
Product: C=S.CC#CCC
Barrier: 43.5 ± 0.5 kcal/mol
Reaction energy: 25.6 ± 0.5 kcal/mol

Reactant: C=C=C(CC)SC
Product: C=C.CC#CSC
Barrier: 58.6 ± 0.6 kcal/mol
Reaction energy: 27.0 ± 0.5 kcal/mol

Reactant: C=C=C(CC)SC
Product: C=C(C)C(=S)CC
Barrier: 72.9 ± 0.5 kcal/mol
Reaction energy: -18.9 ± 0.5 kcal/mol

* * *

Reactant: OC1=C=CCCC1
Product: O=C1C=CCCC1
Barrier: 21.5 ± 0.3 kcal/mol
Reaction energy: -51.1 ± 0.3 kcal/mol

Reactant: OC1=C=CCCC1
Product: C=C.C=CC#CO
Barrier: 56.9 ± 0.3 kcal/mol
Reaction energy: 32.6 ± 0.3 kcal/mol

Reactant: OC1=C=CCCC1
Product: C=C=C(O)CC=C
Barrier: 62.2 ± 0.4 kcal/mol
Reaction energy: -0.5 ± 0.3 kcal/mol

Reactant: OC1=C=CCCC1
Product: C1=C=CCCC=1.O
Barrier: 80.7 ± 0.3 kcal/mol
Reaction energy: 43.3 ± 0.3 kcal/mol

Reactant: OC1=C=CCCC1
Product: CCCC=C=C=O
Barrier: 81.1 ± 0.3 kcal/mol
Reaction energy: -9.9 ± 0.3 kcal/mol

* * *

Reactant: CC1OCPO1.CS[C]C1=CC1
Product: CS[C@@H](C[C@@H]1OCPO1)C1=CC1
Barrier: 35.2 ± 0.8 kcal/mol
Reaction energy: -56.6 ± 0.8 kcal/mol

* * *

Reactant: CC1(C)CCC1(C)P
Product: C=C(P)CCC(C)C
Barrier: 59.8 ± 2.1 kcal/mol
Reaction energy: -1.6 ± 0.6 kcal/mol

Reactant: CC1(C)CCC1(C)P
Product: C=C(C)C.C=C(C)P
Barrier: 60.2 ± 2.1 kcal/mol
Reaction energy: 18.4 ± 0.6 kcal/mol

Reactant: CC1(C)CCC1(C)P
Product: CC(=P)CCC(C)C
Barrier: 68.9 ± 0.6 kcal/mol
Reaction energy: -5.0 ± 0.6 kcal/mol

Reactant: CC1(C)CCC1(C)P
Product: CCC(C)(C)C(C)=P
Barrier: 72.3 ± 0.6 kcal/mol
Reaction energy: -4.4 ± 0.6 kcal/mol

Reactant: CC1(C)CCC1(C)P
Product: C=C(C)CCC(C)P
Barrier: 87.6 ± 0.6 kcal/mol
Reaction energy: -2.4 ± 0.6 kcal/mol

Reactant: CC1(C)CCC1(C)P
Product: C.CC1(C)CCC1=P
Barrier: 88.1 ± 2.1 kcal/mol
Reaction energy: 18.2 ± 0.6 kcal/mol

* * *

Reactant: CC(=O)O.CS(=O)CC(=O)F
Product: CC(=O)OC(O)(F)CS(C)=O
Barrier: 14.2 ± 0.8 kcal/mol
Reaction energy: -6.5 ± 0.8 kcal/mol

Reactant: CC(=O)O.CS(=O)CC(=O)F
Product: C[S+](/C=C(/[O-])F)OC(C)(O)O
Barrier: 31.4 ± 0.8 kcal/mol
Reaction energy: 16.2 ± 0.8 kcal/mol

Reactant: CC(=O)O.CS(=O)CC(=O)F
Product: C=C(O)OC(O)(F)CS(C)=O
Barrier: 43.5 ± 0.8 kcal/mol
Reaction energy: 21.7 ± 0.8 kcal/mol

* * *

Reactant: C=[N+]=[N-].CP(C)CC(=O)F
Product: CP(C)CC1(F)CN=NO1
Barrier: 16.0 ± 0.7 kcal/mol
Reaction energy: -0.9 ± 0.7 kcal/mol

Reactant: C=[N+]=[N-].CP(C)CC(=O)F
Product: CP1(C)(CC(=O)F)CN=N1
Barrier: 17.8 ± 0.7 kcal/mol
Reaction energy: 6.2 ± 0.7 kcal/mol

Reactant: C=[N+]=[N-].CP(C)CC(=O)F
Product: CP(C)CC1(F)N=NCO1
Barrier: 23.7 ± 0.7 kcal/mol
Reaction energy: -14.1 ± 0.7 kcal/mol

* * *

Reactant: CC(=O)F.[SiH4]
Product: CC(F)O[SiH3]
Barrier: 40.5 ± 0.3 kcal/mol
Reaction energy: -30.5 ± 0.3 kcal/mol

Reactant: CC(=O)F.[SiH4]
Product: CC(=O)[SiH3].F
Barrier: 62.9 ± 0.4 kcal/mol
Reaction energy: 6.9 ± 0.3 kcal/mol

Reactant: CC(=O)F.[SiH4]
Product: O=C(F)C[SiH3].[H][H]
Barrier: 78.0 ± 0.4 kcal/mol
Reaction energy: 5.7 ± 0.3 kcal/mol